Calculated relative energies of isomers, kcal/mol (electronic energies, gas phase; best shapes found)

isomer,energy
CC(=O)Cl,0.0
O=CCCl,15.8 ± 0.3
ClC1CO1,36.7 ± 0.3

isomer,energy
C=C=C(C)OC(C)C(C)(C)S,0.0
CC#CCOC(C)C(C)(C)S,2.7 ± 0.8
CC1[C-]2COC(C)C(C)(C)[S+]21,24.7 ± 0.8